Calculated barriers (gas phase, no zero-point energy; relative to separate molecules; closed-shell steps only; from a machine-learned potential)

From CNC(C)/N=C/N

| product | barrier (kcal/mol) |
|---|---|
| CNC(C)NC=N | 48 ± 1 |
| C/C=N/CN.C=N | 53 ± 1 |
| C/C=N/C(N)NC | 56 ± 1 |
| C/C=N/C.N=CN | 63 ± 1 |
| C/C=N\CN.C=N | 66 ± 1 |
| C[C@H]1N[C@@H](N)N1C | 78 ± 1 |

From C1=C2CP12.CNC1=CC1O

| product | barrier (kcal/mol) |
|---|---|
| CN/C(C=O)=C\P1C=CC1 | 0 ± 1 |

From CC=C=C(C(C)=O)C(C)=O

| product | barrier (kcal/mol) |
|---|---|
| CC#C/C(C(C)=O)=C(/C)O | 38 ± 1 |
| C=CC1=C(C(C)=O)C1(C)O | 56 ± 1 |
| C=C=O.CC=C=C=C(C)O | 66 ± 1 |
| C=C=O.CCC#CC(C)=O | 74 ± 1 |
| C.CC#CC(=C=O)C(C)=O | 83 ± 1 |
| C=C=O.CC=C=CC(C)=O | 84 ± 1 |
| CC(=O)C(C(C)=O)C1=CC1 | 99 ± 1 |

From NCC(=C=S)C(O)(O)O

| product | barrier (kcal/mol) |
|---|---|
| [NH3+]C/C(C(O)=S)=C(\[O-])O | 31 ± 1 |
| NCC#CS.O=C(O)O | 34 ± 1 |
| NCC(=C=S)C(=O)O.O | 38 ± 1 |
| C=N.OC(O)(O)C#CS | 46 ± 1 |
| NCC=C=S.O=C(O)O | 64 ± 1 |

From C=C([SiH3])[C@H](Cl)[C@]1(C)CO1

| product | barrier (kcal/mol) |
|---|---|
| C=C1[SiH2]OC[C@@H](C)[C@H]1Cl | 59 ± 1 |
| C=C([SiH3])[C@H](Cl)[C@@H](C)C=O | 60 ± 2 |
| C=C([SiH3])C(Cl)C(=C)CO | 62 ± 1 |

From CC(ON(S)C(=O)O)PBr

| product | barrier (kcal/mol) |
|---|---|
| CC([O-])PBr.O=C(O)N=[SH+] | 33 ± 2 |
| CC(=O)PBr.OC(O)=NS | 41 ± 1 |
| CC(O)PBr.O=C(O)N=S | 42 ± 1 |
| C/C=P/Br.O=C(O)N(O)S | 44 ± 1 |
| C=CPBr.O=C(O)N(O)S | 59 ± 1 |